CS(=O)C#N with 8 partners: lowest calculated barriers found (gas phase, electronic energies; relative to separate molecules; products apart, ions in contact; closed-shell steps only; machine-learned potential, ±0.6 kcal/mol)

- formonitrile oxide → CS(=O)c1ncno1 (barrier 10 kcal/mol, reaction energy -55 kcal/mol)
- acetic acid → CC(=O)OC(=N)S(C)=O (barrier 19 kcal/mol, reaction energy -6 kcal/mol)
- hydrogen bromide → C[S+](O)C#N.[Br-] (barrier 6 kcal/mol, reaction energy 6 kcal/mol)
- hydrogen cyanide → [CH2-][S+](C#N)OC=N (barrier 54 kcal/mol, reaction energy 19 kcal/mol)
- formic acid → CS(=O)C(=N)OC=O (barrier 21 kcal/mol, reaction energy -9 kcal/mol)
- trimethylphosphine → C/N=C(\P(C)C)S(C)=O (barrier 62 kcal/mol, reaction energy -9 kcal/mol)
- diazomethane → CS(=O)C1=NN=NC1 (barrier 6 kcal/mol, reaction energy -20 kcal/mol)
- ethanol → CCOC#N.CSO (barrier 27 kcal/mol, reaction energy -5 kcal/mol)